Isomers by computed energy, kcal/mol (electronic energies, gas phase; best shapes found; from a machine-learned potential)

C=NCCOC(=N)Cl < C=CN(C)NC(=O)Cl < CN1CCOC(Cl)=N1 < C=COC(Cl)/N=N/C
0, 3 ± 1, 10 ± 1, 33 ± 1

---

CC1C=[O+][B-]2(Br)SC2C1 < C=C[C@H](C)[C@H](Br)O[B-]#[S+] ≈ C/C(=C/Br)CC1SB1O < C[C@H]1C[C@@H]2SB2O[C@H]1Br < C[C@H]1CC(=S)BO[C@H]1Br
0, 2 ± 1, 2 ± 1, 6 ± 1, 10 ± 1

---

CC1(N)CCC(=N)NC1=O < CC1(N)CCC(N)=NC1=O < CC1(N)CCC(=N)N=C1O < CCC(C)(N)C(=O)NC#N < CC(N)CCC(=N)N=C=O < CCC(C)(N)C(=O)N=C=N < CC(=N)CCC(=N)N[C]O
0, 6 ± 1, 14 ± 1, 18 ± 1, 20 ± 1, 28 ± 1, 57 ± 1

---

CCC(N)C(C)=N < CC/C(N)=C(/C)N < CC[C@H]1N[C@@]1(C)N
0, 4 ± 1, 14 ± 1

---

C=C/C=N/C=C/C < CC=C=N/C=C/C < C=CC1N=C1CC ≈ C=CC1=NC1CC < C[C@H]1C#[N+][CH-][C@H]1C
0, 11 ± 1, 19 ± 1, 19 ± 1, 51 ± 2

---

O=C1CCS[SiH2]1 < C=CC(=O)[SiH2]S < CC(C#[O+])[SiH2][S-] < C=CC1(O)[SiH2]S1 < C=C/C(O)=[SiH]\S
0, 15 ± 1, 22 ± 1, 27 ± 1, 35 ± 1